Calculated reactions, lowest barriers found (gas phase, no zero-point energy; products apart)

{"reactant": "C=C(ON)C1=CN1[SiH3]", "reactions_kcal_mol": [{"product": "NOC1=C(/C=N\\[SiH3])C1", "barrier": 11.0, "reaction_energy": -20.9, "error": 0.6}, {"product": "NOC1=CC/C1=N/[SiH3]", "barrier": 29.0, "reaction_energy": -53.1, "error": 0.6}, {"product": "NO/C(C[SiH3])=C1C=N\\1", "barrier": 31.2, "reaction_energy": -9.6, "error": 0.6, "type": "[1,5] shift of a group"}]}
{"reactant": "CC1(C(=S)S)CC1", "reactions_kcal_mol": [{"product": "CCC1(C)SC1=S", "barrier": 42.6, "reaction_energy": -6.8, "error": 0.5}, {"product": "CC1=C(S)SCC1", "barrier": 44.8, "reaction_energy": -19.8, "error": 2.1, "type": "[1,3] shift of a group"}, {"product": "C=CC(C)=C(S)S", "barrier": 47.3, "reaction_energy": -0.9, "error": 2.1}, {"product": "C/C=C(\\C)C(=S)S", "barrier": 53.3, "reaction_energy": -8.8, "error": 2.1}, {"product": "C=CC(C)C(=S)S", "barrier": 53.3, "reaction_energy": -4.1, "error": 2.1}, {"product": "CC(=C=S)CCS", "barrier": 82.1, "reaction_energy": 2.8, "error": 2.1}]}
{"reactant": "CC(C)(S)O[C@H]1C[C@@]1(F)Cl", "reactions_kcal_mol": [{"product": "CC(C)=S.O[C@H]1C[C@@]1(F)Cl", "barrier": 43.2, "reaction_energy": 15.0, "error": 0.7}, {"product": "C=C(F)C(Cl)OC(C)(C)S", "barrier": 43.7, "reaction_energy": -12.8, "error": 0.8}, {"product": "C=C(C)O[C@H]1C[C@@]1(F)Cl.S", "barrier": 63.6, "reaction_energy": 19.4, "error": 0.7, "type": "loss of hydrogen sulfide"}, {"product": "CC(C)(S)O/C=C/C(F)Cl", "barrier": 70.5, "reaction_energy": -13.8, "error": 2.1}, {"product": "CC(C)(S)OC1C=C1Cl.F", "barrier": 78.9, "reaction_energy": 32.1, "error": 0.7, "type": "loss of hydrogen fluoride"}, {"product": "CC(C)(S)OC1C=C1F.Cl", "barrier": 80.2, "reaction_energy": 40.6, "error": 0.7, "type": "loss of hydrogen chloride"}, {"product": "CC(C)(S)OC1=C(Cl)C1.F", "barrier": 83.2, "reaction_energy": 34.2, "error": 0.7, "type": "loss of hydrogen fluoride"}, {"product": "C.CC(=S)O[C@H]1C[C@@]1(F)Cl", "barrier": 90.5, "reaction_energy": 8.2, "error": 2.1, "type": "loss of methane"}]}